[4+2] cycloaddition: 10 computed examples (gas phase, electronic energies; relative to separate molecules; from a machine-learned potential, ±3 kJ/mol)

(barrier, reaction energy; kJ/mol)
C=CC(=C)C.N=Cc1ccc(F)cc1 | C=C(C)[C@@H]1C[C@H]2C=C(F)C=CC2=CN1 | 172 | -24
C1=CCC=C1.CCC=N | CC[C@@H]1N[C@@H]2C=C[C@H]1C2 | 83 | -67
N#CCC=N.c1ccncc1 | N=CCC1=N[C@@H]2C=C[C@H]1C=N2 | 175 | 63
N=CS.Nc1ccccc1 | NC1=C[C@@H]2C=C[C@H]1N[C@H]2S | 179 | 69
C#N.CC#CC=N | CC1=C=CNC=N1 | 168 | -39
N=CCl.c1cc[nH]c1 | Cl[C@@H]1N[C@@H]2C=C[C@H]1N2 | 125 | 34
C1=CCC=C1.CC(=O)OC=N | C[C@@]1(OC=N)O[C@H]2C=C[C@@H]1C2 | 133 | 9
N=CC(=O)O.c1ccncc1 | O=C(O)[C@@H]1N[C@H]2C=C[C@@H]1N=C2 | 135 | 19
C=C(C)C=N.Nc1ccccc1 | CC1=CN[C@@H]2C=CC=C[C@]2(N)C1 | 201 | 11
N=CC(F)(F)F.c1ccoc1 | FC(F)(F)[C@@H]1N[C@@H]2C=C[C@H]1O2 | 92 | -29